Computed activation energies (gas phase, no zero-point energy; relative to separate molecules; closed-shell steps only; machine-learned potential)

reaction, barrier (kJ/mol)
PC1C=C1>>C1[C@H]2P[C@@H]12,210 ± 2
CC1CC/C1=N\F>>CC1CCC(F)=N1,220 ± 2
CC1CC/C1=N\F>>C=C.CC=C=NF,261 ± 2
CC1CC/C1=N\F>>C=CCCC#N.F,264 ± 2
CC1CC/C1=N\F>>CC(C#N)CCF,266 ± 9
CC1CC/C1=N\F>>C=C(C)C(=C)NF,322 ± 2
CC1CC/C1=N\F>>CC1=C(NF)CC1,359 ± 2
CCC(C#CO)OC>>C=O.CCC=C=CO,191 ± 1
CCC(C#CO)OC>>CCC=C=C=O.CO,193 ± 1
CCC(C#CO)OC>>C=C.COC=C=CO,238 ± 1
CCC(C#CO)OC>>CCC(C=C=O)OC,255 ± 1
C=C(N)CCC.CC(N)CO>>CCC[C@](C)(N)OC[C@H](C)N,156 ± 3
C=C(N)CCC.CC(N)CO>>CCC[C@H](N)COC[C@@H](C)N,311 ± 3
N/C=C/O.[CH2-][S+](C)C>>CSC.N[C@H]1C[C@@H]1O,121 ± 2
N/C=C/O.[CH2-][S+](C)C>>[CH2-][S+](C)CC(O)CN,148 ± 2
N[C@H]1CC[C@@H](O)N1>>NC(N)CCC=O,168 ± 2
N[C@H]1CC[C@@H](O)N1>>NC1CC=CN1.O,214 ± 2
N[C@H]1CC[C@@H](O)N1>>NC1CCC=N1.O,218 ± 2
N[C@H]1CC[C@@H](O)N1>>N.OC1CCC=N1,233 ± 2
N[C@H]1CC[C@@H](O)N1>>N=CCCC(N)O,269 ± 2
N[C@H]1CC[C@@H](O)N1>>NC1CCC(=O)N1.[H][H],326 ± 2
N[C@H]1CC[C@@H](O)N1>>N/C=C/CC(N)O,327 ± 2
SC1(Cl)CNO1>>Cl.S=C1CNO1,119 ± 2
SC1(Cl)CNO1>>Cl.SC1=CNO1,137 ± 2
SC1(Cl)CNO1>>O=C(S)CNCl,154 ± 2
SC1(Cl)CNO1>>ONCC(=S)Cl,158 ± 2
SC1(Cl)CNO1>>C=N.O=C(S)Cl,211 ± 9
SC1(Cl)CNO1>>ClC1=CNO1.S,265 ± 2
SC1(Cl)CNO1>>ON/C=C(/S)Cl,381 ± 2
C=C=C=C(F)C(C)NOC>>CC#C[C@]1(F)[C@H](C)N1OC,250 ± 3
C=C=C=C(F)C(C)NOC>>C#CC#CC(C)NOC.F,307 ± 3
C=C=C=C(F)C(C)NOC>>CC#C[C@]1(F)C[C@H]1NOC,317 ± 3
C=C=C=C(F)C(C)NOC>>CC#C[C@]1(F)C[C@@H]1NOC,321 ± 3